Partners for C=CCC1=CC1: lowest calculated barriers found (gas phase, electronic energies; relative to separate molecules; machine-learned potential)

formaldehyde oxide: C=CC[C@@]12COO[C@@H]1C2, barrier -10 ± 2 kJ/mol, ΔE -369 ± 2 kJ/mol
dimethylborane: CB(C)CCCC1=CC1, barrier 0 ± 3 kJ/mol, ΔE -139 ± 3 kJ/mol
1,3-butadiene: C=CC[C@@]12CC=CC[C@@H]1C2, barrier 54 ± 2 kJ/mol, ΔE -289 ± 2 kJ/mol
1-methoxybutadiene: C=CC[C@@]12C[C@@H]1CC=C[C@@H]2OC, barrier 62 ± 2 kJ/mol, ΔE -275 ± 2 kJ/mol
isoprene: C=CC[C@@]12CC=C(C)C[C@@H]1C2, barrier 66 ± 2 kJ/mol, ΔE -292 ± 2 kJ/mol
formic acid: C=CCC1(OC=O)CC1, barrier 96 ± 2 kJ/mol, ΔE -161 ± 2 kJ/mol
hydrazine: C=CCC1([NH2+]N)[CH-]C1, barrier 106 ± 2 kJ/mol, ΔE +87 ± 2 kJ/mol
boron trifluoride: C=CC[C@@]1(B(F)F)C[C@@H]1F, barrier 113 ± 3 kJ/mol, ΔE -26 ± 3 kJ/mol
acetic acid: C=CC[C@@H]1C[C@H]1OC(C)=O, barrier 117 ± 2 kJ/mol, ΔE -155 ± 2 kJ/mol
methanethiol: C=CCC1(SC)CC1, barrier 153 ± 3 kJ/mol, ΔE -205 ± 2 kJ/mol
hydrogen fluoride: C=CCC1(F)CC1, barrier 161 ± 2 kJ/mol, ΔE -156 ± 2 kJ/mol
methanol: C=CCC1(OC)CC1, barrier 170 ± 1 kJ/mol, ΔE -173 ± 1 kJ/mol